Computed reactions, easiest found (gas phase, no zero-point energy; reactants and products apart; closed-shell steps only; from a machine-learned potential)

O/C=C1\CNC1(F)Br

| product | barrier (kJ/mol) | reaction energy (kJ/mol) |
|---|---|---|
| Br.O/C=C1\CN=C1F | 88 ± 2 | +59 ± 2 |
| Br.O=CC1=C(F)NC1 | 96 ± 2 | +55 ± 2 |
| F.O/C=C1\CN=C1Br | 193 ± 2 | +48 ± 2 |
| Br.C=NC(F)=C=CO | 252 ± 2 | +129 ± 2 |


CC1=CC1(O)F.C[C@@]1(F)C[C@H]1N

| product | barrier (kJ/mol) | reaction energy (kJ/mol) |
|---|---|---|
| C[C@H]1[C@H](N[C@@H]2C[C@@]2(C)F)[C@]1(O)F | 155 ± 4 | -134 ± 4 |
| C[C@@H]1[C@@H]([C@@]2(N)C[C@@]2(C)F)[C@]1(O)F | 341 ± 4 | -176 ± 4 |


COCC(=O)CO

| product | barrier (kJ/mol) | reaction energy (kJ/mol) |
|---|---|---|
| COCC1(O)CO1 | 241 ± 1 | +83 ± 1 |
| C=C(O)CO.C=O | 266 ± 1 | +81 ± 1 |
| CO[C@@H]1O[C@@H]1CO | 295 ± 1 | +85 ± 1 |
| C=O.COC.[C-]#[O+] | 319 ± 2 | +110 ± 1 |
| C.O=CC(=O)CO | 384 ± 8 | +15 ± 1 |
| CO.O=C1COC1 | 407 ± 1 | +122 ± 1 |
| C=O.COCC=O | 451 ± 1 | +113 ± 1 |


CS/C(Cl)=C(S)\C=C\N

| product | barrier (kJ/mol) | reaction energy (kJ/mol) |
|---|---|---|
| CS[C@@]1(Cl)C(S)=C[C@H]1N | 127 ± 3 | +39 ± 3 |
| C/[S+]=C(Cl)/C([S-])=C/CN | 199 ± 9 | +160 ± 9 |


C[C@@]1(NN)[C@H](F)S[C@@]1(F)Cl

| product | barrier (kJ/mol) | reaction energy (kJ/mol) |
|---|---|---|
| C/C(=C/F)NN.FC(=S)Cl | 250 ± 3 | +111 ± 3 |


C#COB(C)O.C=C1CN1C

| product | barrier (kJ/mol) | reaction energy (kJ/mol) |
|---|---|---|
| CB(O)OC1=C[N+]2(C)C[C-]2C1 | 158 ± 3 | -82 ± 3 |
| C=C1C(C[C]OB(C)O)N1C | 284 ± 9 | +48 ± 3 |


CC(=O)C(O)CCl

| product | barrier (kJ/mol) | reaction energy (kJ/mol) |
|---|---|---|
| C[C@@]1(O)O[C@H]1CCl | 234 ± 2 | +85 ± 2 |
| CC(=O)CC=O.Cl | 252 ± 2 | +46 ± 2 |
| CC(=O)C(Cl)CO | 253 ± 2 | +8 ± 2 |
| C=C(O)C(C)=O.Cl | 255 ± 2 | +42 ± 2 |
| CC(=O)/C=C\Cl.O | 297 ± 2 | +69 ± 2 |
| C=C(O)C(O)CCl | 298 ± 2 | +54 ± 2 |
| C/C(O)=C(\O)CCl | 304 ± 2 | +47 ± 2 |
| CC(=O)/C=C/Cl.O | 318 ± 2 | +61 ± 2 |
| CC(=O)C=O.CCl | 414 ± 2 | +86 ± 2 |
| CC=O.O=CCCl | 433 ± 2 | +100 ± 2 |


C=CCCC(=O)C(O)CO

| product | barrier (kJ/mol) | reaction energy (kJ/mol) |
|---|---|---|
| C=CCC/C(O)=C/O.C=O | 178 ± 2 | +142 ± 2 |
| CC1CC/C(=C(/O)CO)O1 | 207 ± 2 | -9 ± 2 |
| C=CCC[C@@]1(O)OC[C@@H]1O | 222 ± 2 | +66 ± 2 |
| C=CCOC(=C)C(O)CO | 232 ± 2 | +95 ± 2 |
| O=C1CCCCOC1CO | 280 ± 2 | -30 ± 2 |
| C=CCCC(=O)C(=C)O.O | 287 ± 2 | +29 ± 2 |
| C=CCC/C(O)=C(\O)CO | 308 ± 2 | +70 ± 2 |
| C=CC/C=C(\O)C(O)CO | 315 ± 2 | +51 ± 2 |
| C=CCCC=O.O=CCO | 432 ± 2 | +97 ± 2 |